Calculated relative energies of isomers, kcal/mol (electronic energies, gas phase; best shapes found; from a machine-learned potential, ±0.6 kcal/mol)

COC(=O)/C=C/CCCOC=O  0
COC(=O)/C=C/[C@H]1CCO[C@H]1O  4
COC(=O)/C=C/C(C=O)CCO  13

OC/C=C\COCC1CC1  0
C=CCOCOCC1CC1  3
C(OCC1CC1)OC1CC1  12

NCC1C=CC(C=O)=C1  0
NC/C=C/c1ccoc1  2
C=C1[C@H](/C=C\N)[C@@H]1C=O  33
C#CC(C=O)/C=C/CN  40
C#C[C@H](C=O)C[C@@H]1CN1  48
NC/C=C/C1=C=COC1  66
C#CC(C=O)/C=[C-]/C[NH3+]  106

CC1(Cl)C(=O)[BH2-][S+](N)C1(O)[SiH3]  0
N[S+]1[BH2-]C(=O)C(Cl)CC1(O)[SiH3]  5
C=C(Cl)C(=O)[BH2-][S+](N)C(O)[SiH3]  16

CCCC(N)C(N)=S  0
N[C@H]1CCC[C@@]1(N)S  6
CCCC(N)C(=N)S  13

OCC1=CSCC1Cl  0
C/C(Cl)=C(\C=S)CO  15
C=C(Cl)/C(=C\S)CO  20